Calculated reaction energies (gas phase, no zero-point energy; products apart; closed-shell steps only; from a machine-learned potential)

From CO[Si](C)(O)C#CCO
1. C.CO[Si](=O)C#CCO; reaction energy +181 ± 3 kJ/mol
2. CO[Si]1(C)O/C1=C/CO; reaction energy +110 ± 3 kJ/mol
3. C[Si]1(O)C=C(CO)CO1; reaction energy -109 ± 3 kJ/mol
4. CO[Si](C)(O)/C=C1\CO1; reaction energy +37 ± 3 kJ/mol

* * *

From C=CN(C)C#CN
1. C[N+]1=CCC(N)=[C-]1; reaction energy +14 ± 2 kJ/mol
2. CC1C(=C=N)N1C; reaction energy +26 ± 2 kJ/mol
3. C=CN(C)[C]C=N; reaction energy +42 ± 2 kJ/mol

* * *

From NC1=C=NC=CC1=S
1. NC#C/N=C\C=C=S; reaction energy +80 ± 9 kJ/mol
2. [NH-]C1=C=NC=CC1=[SH+]; reaction energy +64 ± 9 kJ/mol
3. N=C1C=NC=CC1=S; reaction energy -129 ± 9 kJ/mol